Isomers, calculated energies in kcal/mol (electronic energies, gas phase; best shapes found)

CC1(C)OC(=O)CC1=O < C=C(C)/C(O)=C/C(=O)O < CC1COC(=O)CC1=O < C=C(C)C(=O)CC(=O)O < C=C1CC(O)(O)CC1=O
0.0, 5.2 ± 0.4, 5.6 ± 0.4, 8.9 ± 0.4, 17.0 ± 0.4

CCCCC(Cl)C(=S)C(=O)O < CCCC[C@H](Cl)[C@@]1(O)SC1=O < CCCC[C@H](Cl)[C@]1(S)OC1=O
0.0, 16.1 ± 0.8, 24.4 ± 0.8

CCC1=N[C@H](C)O[C@@H]1O < C/C=C1\N[C@H](C)O[C@@H]1O < C=COC(O)C(=N)CC < CC/C(=C\O)NCC=O < C=COC(O)/C(N)=C\C
0.0, 9.3 ± 0.6, 23.0 ± 0.6, 23.2 ± 0.6, 26.5 ± 0.6

CC#CC(=S)CC#N < C#C/N=C(/C)C=C=S < C=C=NC(C)=C=C=S < C=C1N=C(C)C#CS1 < CC12C#CSCC1=N2
0.0, 21.6 ± 0.6, 26.1 ± 0.6, 34.7 ± 0.6, 63.8 ± 0.6